Easiest reactions found, calculated (gas phase, no zero-point energy; products apart; ±0.7 kcal/mol)

Reactant: N[C@@]1(Cl)O[C@@H](F)C2=C1CO2
Product: Cl.N=C1OC(F)C2=C1CO2
Reaction energy: +5.3 kcal/mol
Barrier: 10.0 kcal/mol

Reactant: N[C@@]1(Cl)O[C@@H](F)C2=C1CO2
Product: C=C1C(=O)[C@H](F)O[C@@]1(N)Cl
Reaction energy: -47.0 kcal/mol
Barrier: 23.0 kcal/mol

Reactant: N[C@@]1(Cl)O[C@@H](F)C2=C1CO2
Product: Cl.NC1=C2COC2=C(F)O1
Reaction energy: +19.0 kcal/mol
Barrier: 23.0 kcal/mol